[R]C=N with hydrazine (addition): calculated barriers against R (electronic energies, gas phase; relative to separate molecules; lowest routes found; from a machine-learned potential, ±0.5 kcal/mol)

R = methoxycarbonyl: COC(=O)C=N.NN → COC(=O)C(N)NN

barrier, reaction energy (kcal/mol)
- methoxycarbonyl  38.2  -20.7
- oxiranyl  35.3  -20.2
- propargyl  39.6  -21.3
- isopropyl  38.4  -18.5
- aminomethyl  39.7  -19.5